Computed reactant, transition state and product (gas phase, no zero-point energy; machine-learned potential, ±0.7 kcal/mol)

C=C=COC1=CNOCN1 → C=C=COC(=N)C=N.C=O (retro-[4+2] cycloaddition)

Reactant (Å):
C -0.38 3.74 1.68
C -0.22 2.46 1.53
C -0.05 1.16 1.43
O -0.77 0.42 0.52
C -0.11 -0.64 -0.01
C 1.21 -0.87 -0.07
N 1.58 -2.14 -0.62
O 0.90 -2.41 -1.89
C -0.39 -1.85 -1.97
N -0.92 -1.57 -0.64
H -1.16 4.13 2.33
H 0.25 4.45 1.16
H 0.62 0.60 2.07
H 1.98 -0.17 0.18
H 1.18 -2.86 -0.03
H -0.33 -0.92 -2.55
H -1.04 -2.56 -2.47
H -1.90 -1.33 -0.62

Transition state (Å), 10.2 kcal/mol above it:
C -0.43 3.71 1.68
C -0.24 2.42 1.54
C -0.03 1.14 1.46
O -0.78 0.36 0.58
C -0.15 -0.69 0.03
C 1.24 -0.85 -0.06
N 1.73 -2.04 -0.43
O 0.75 -2.68 -2.00
C -0.30 -1.87 -2.02
N -0.90 -1.60 -0.60
H -1.18 4.09 2.36
H 0.15 4.42 1.12
H 0.68 0.59 2.06
H 1.89 0.01 -0.05
H 1.13 -2.79 -0.11
H -0.08 -0.87 -2.42
H -1.14 -2.32 -2.57
H -1.89 -1.42 -0.57

Product (Å), at -26.1 kcal/mol:
C -0.41 3.37 2.94
C -0.22 2.24 2.32
C -0.03 1.09 1.73
O -0.85 0.67 0.69
C -0.31 -0.16 -0.25
C 1.17 -0.10 -0.45
N 1.89 -1.05 -0.88
O 0.48 -3.65 -2.15
C -0.11 -2.93 -2.93
N -1.04 -0.91 -0.96
H -1.10 3.44 3.77
H 0.12 4.27 2.65
H 0.72 0.38 2.06
H 1.63 0.86 -0.23
H 1.33 -1.89 -1.04
H 0.30 -1.97 -3.25
H -1.09 -3.22 -3.35
H -2.02 -0.82 -0.67

Bond lengths, start to saddle to product (Å; atoms in order): N7–O8 1.46, 1.96, 3.22; C9–N10 1.46, 1.57, 2.97